Calculated relative energies of isomers, kJ/mol (gas phase, no zero-point energy; best shapes found; ±3 kJ/mol)

isomer,energy
C#CC1=C(O)[Si@@H]2C[C@H]1CCO2,0
C#CC1=C(O)[Si@@H](O)C[C@H]1C=C,4
C=C=C1C(=O)[Si@@H]2C[C@H]1CCO2,10
C=C=C1[C@H]2C[Si@@H]3OC[C@H]2[C@]13O,90